Loss of ethane, calculated (gas phase, no zero-point energy; products apart; closed-shell steps only; machine-learned potential)

(reaction energy, barrier; kcal/mol)
CC/C(O)=C(\C)C(C)(C)CC>>CC.CCC(=O)C(C)=C(C)C  +5.5 ± 0.4  57.5 ± 0.5
CCC(C)S>>CC.CC=S  +22.0 ± 0.4  78.9 ± 0.3
C=C(CC)C[SiH](CC)NC>>C=C(CC)C/[SiH]=N\C.CC  +48.5 ± 0.7  81.5 ± 0.7
CCC(C)N>>CC.CC=N  +17.5 ± 0.3  85.1 ± 2.0
CCC(C)O>>CC.CC=O  +13.4 ± 0.2  89.9 ± 0.2
CCC([SiH3])CN(C)CC>>CC.CCC1CN(C)[SiH2]1  -2.2 ± 0.6  94.1 ± 0.6
CCP(C(C)Br)N(C)C>>C/C(Br)=P\N(C)C.CC  +27.7 ± 0.6  96.3 ± 0.6
CCC(O)C(=O)C(=O)NC>>CC.CNC(=O)C(=O)C=O  +25.5 ± 0.7  97.8 ± 0.7
CCC(=N)C(C)N(C)C>>CC.CC(C#N)N(C)C  +5.8 ± 0.6  100.1 ± 0.6
CCC(C)[SiH3]>>C=C[SiH3].CC  +22.2 ± 0.4  112.8 ± 0.4